Computed activation energies (gas phase, no zero-point energy; relative to separate molecules; closed-shell steps only)

C[B-]12C[S+]1C2(C)C(=O)F
* C=C(SCBC)C(=O)F, Ea = 1.68 ± 0.03 eV
* CB1CSC(C)=C(F)O1, Ea = 2.08 ± 0.03 eV
* C[B-]1=C[S+]1/C(C)=C(\O)F, Ea = 2.48 ± 0.03 eV
* CB(C=S)/C(C)=C(\O)F, Ea = 2.99 ± 0.09 eV

C=C[C@@H]1CO[C@H](C)O1
* C=COC(C=C)CO, Ea = 2.92 ± 0.01 eV
* C=COCC(O)C=C, Ea = 2.94 ± 0.01 eV
* C=CC(=C)OC(C)O, Ea = 3.57 ± 0.01 eV
* C[C@@H]1C[C@H]2OC[C@@H]1O2, Ea = 4.18 ± 0.02 eV

COCC(S)(C=N)P(N)O
* COCC(S)(C=N)P=N.O, Ea = 2.21 ± 0.03 eV

C=C(C)[C@@]1(CC)NB[C@H]1C
* C=C(C)/C(CC)=[NH+]/[BH-]=C\C, Ea = 1.98 ± 0.09 eV
* B=N.C=C(C)/C(=C\C)CC, Ea = 2.03 ± 0.03 eV
* C=CBNC(CC)=C(C)C, Ea = 2.16 ± 0.03 eV
* C=C.CC(C)=C1NBC1C, Ea = 3.08 ± 0.09 eV

CNP(C)C.N=CC(=O)ON
* CN(P(C)C)C(O)(C=N)ON, Ea = 1.71 ± 0.03 eV

C=N[C@@]1(Cl)C(=O)[C@]1(C)OC
* C=N/C(Cl)=C1\OC1(C)OC, Ea = 0.56 ± 0.03 eV
* C=N/C(Cl)=C(\C)OC.[C-]#[O+], Ea = 0.84 ± 0.03 eV

C1SP2CNN12
* C=NNCP=S, Ea = 0.71 ± 0.02 eV
* [S-]C[N+]1=PCN1, Ea = 1.59 ± 0.09 eV
* C1N=PS1.C=N, Ea = 1.77 ± 0.09 eV
* SCN1NC=P1, Ea = 2.19 ± 0.02 eV
* [CH-]1SP2C[NH2+]N12, Ea = 2.56 ± 0.02 eV

CC(O)CSC=N
* C=C(C)O.NC=S, Ea = 2.56 ± 0.02 eV
* C#N.CC(O)CS, Ea = 2.90 ± 0.02 eV
* C=N.CC(=O)CS, Ea = 2.90 ± 0.02 eV
* C[C@@H]1CS[C@H](N)O1, Ea = 3.04 ± 0.02 eV
* C/C=C/SC=N.O, Ea = 3.04 ± 0.02 eV
* C=CCSC=N.O, Ea = 3.27 ± 0.02 eV
* C=C(C)O.N=CS, Ea = 3.56 ± 0.09 eV
* CCC=O.N=CS, Ea = 3.62 ± 0.02 eV
* CC=O.CSC=N, Ea = 4.14 ± 0.02 eV

N[C@@H]1O[C@@]12CCC2=O
* N=COC1=C(O)CC1, Ea = 1.20 ± 0.03 eV

CC1(C)BNOC1
* BNOCC(=C)C, Ea = 2.21 ± 0.02 eV

C/N=C(\F)CF.COC1CO1
* COC(O)/C=[N+](\C)[C-](F)CF, Ea = 2.85 ± 0.03 eV

CCSC1=NC1.COC1C=C1F
* CCS[C@@]1([C@@]2(F)C=C2OC)CN1, Ea = 1.30 ± 0.04 eV
* CC[C@@H]1[C@@H](OC)[C@]1(F)N1CC1=S, Ea = 3.38 ± 0.04 eV